Easiest reactions found, calculated (gas phase, no zero-point energy; reactants and products apart; machine-learned potential, ±0.7 kcal/mol)

{
  "reactant": "CC1C=NC1=S.SC1=NC12CO2",
  "reactions_kcal_mol": [
    {
      "product": "C[C@H]1C=N[C@]1(S)OCC1=NC1=S",
      "barrier": 10.3,
      "reaction_energy": -35.8
    }
  ]
}
{
  "reactant": "C[C@H](N)C1=C[C@@]1(N)C#CF",
  "reactions_kcal_mol": [
    {
      "product": "CC(N)=C=CC(N)=C=CF",
      "barrier": 28.9,
      "reaction_energy": -41.6
    },
    {
      "product": "C#CF.CC(N)C1=CC1=N",
      "barrier": 54.5,
      "reaction_energy": 20.9
    }
  ]
}